[R]C=CC=C with hydrogen chloride (addition): computed barriers for 8 substituents R (gas phase, electronic energies; relative to separate molecules; lowest routes found; ±0.6 kcal/mol)

R = carbamoyl: C=C/C=C/C(N)=O.Cl → CC(Cl)/C=C/C(N)=O

barrier relative to R = H, reaction energy (kcal/mol)
methoxymethyl: -1.3, -16.9
dimethylphosphino: -0.7, -16.6
carbamoyl: 2.0, -15.8
methoxycarbonyl: 2.9, -15.7
H: 0.0, -16.8
chloromethyl: 0.8, -16.4
allyl: -3.1, -16.8
propynyl: -2.2, -16.1
(R = H: 36.4 kcal/mol)